Calculated start, saddle point and product (gas phase, electronic energies; ±6 kJ/mol)

CC1=CCNSC1N → C/C(C=N)=C/CNS

18
reactant, positions in Å
C 1.81 -0.05 -1.10
C 0.46 -0.03 -0.44
C -0.64 -0.40 -1.11
C -2.06 -0.35 -0.61
N -2.28 0.51 0.55
S -1.17 0.22 1.79
C 0.44 0.48 0.98
N 1.48 -0.15 1.77
H 2.49 -0.71 -0.57
H 2.26 0.94 -1.07
H 1.73 -0.37 -2.13
H -0.52 -0.76 -2.12
H -2.72 -0.00 -1.41
H -2.39 -1.36 -0.34
H -2.27 1.49 0.28
H 0.66 1.55 0.97
H 1.26 -1.13 1.90
H 1.54 0.27 2.69

18
transition state, 182 kJ/mol above the reactant
C 1.80 1.01 -1.06
C 0.78 0.17 -0.35
C -0.35 -0.25 -1.00
C -1.57 -0.88 -0.44
N -2.43 0.21 0.06
S -1.90 1.08 1.46
C 1.19 -0.33 0.93
N 0.42 -0.71 1.91
H 2.80 0.59 -0.97
H 1.83 2.02 -0.64
H 1.56 1.09 -2.12
H -0.44 0.07 -2.03
H -2.11 -1.43 -1.20
H -1.37 -1.55 0.40
H -2.68 0.85 -0.68
H 2.26 -0.42 1.09
H -0.57 -0.28 1.93
H 0.84 -1.09 2.74

18
product, 73 kJ/mol relative to the reactant
C 1.93 0.69 -1.12
C 0.89 -0.04 -0.33
C -0.41 -0.01 -0.67
C -1.57 -0.64 0.04
N -2.69 0.27 0.23
S -2.44 1.54 1.32
C 1.41 -0.77 0.84
N 0.91 -1.87 1.26
H 2.70 0.00 -1.49
H 2.44 1.44 -0.51
H 1.49 1.19 -1.98
H -0.68 0.57 -1.55
H -1.93 -1.50 -0.54
H -1.27 -1.02 1.01
H -3.06 0.62 -0.65
H 2.28 -0.31 1.32
H -1.38 2.18 0.77
H 1.43 -2.19 2.08

Changing bonds at start, saddle and product (Å; atoms numbered as listed): S6–C7 1.83, 3.44, 4.51; N8–H17 1.01, 1.08, 4.67; S6–H17 2.79, 1.96, 1.35